Calculated barriers for different R in [R]CCCl with borohydride (loss of chloride) (gas phase, electronic energies; relative to the pair in contact; lowest routes found; machine-learned potential)

R = methylthio: CSCCCl.[BH4-] → B.CCSC.[Cl-]

barrier, eV
ClCCC1CCC1.[BH4-] → B.CCC1CCC1.[Cl-]: 0.79 ± 0.02
CCCl.[BH4-] → B.CC.[Cl-]: 0.81 ± 0.01
FCCCCl.[BH4-] → B.CCCF.[Cl-]: 0.82 ± 0.02
COC(=O)CCCl.[BH4-] → B.CCC(=O)OC.[Cl-]: 0.82 ± 0.02
C#CCCCCl.[BH4-] → B.C#CCCC.[Cl-]: 0.84 ± 0.02
ClCCc1cccs1.[BH4-] → B.CCc1cccs1.[Cl-]: 0.85 ± 0.03
ClCCc1ccc(Cl)cc1.[BH4-] → B.CCc1ccc(Cl)cc1.[Cl-]: 0.87 ± 0.03
FC(F)(F)CCCl.[BH4-] → B.CCC(F)(F)F.[Cl-]: 0.89 ± 0.02
ClCCOc1ccccc1.[BH4-] → B.CCOc1ccccc1.[Cl-]: 0.93 ± 0.03
CSCCCl.[BH4-] → B.CCSC.[Cl-]: 1.02 ± 0.02